Calculated reaction energies (gas phase, electronic energies; products apart; closed-shell steps only)

{
  "reactant": "NC=C=CCC(=O)O",
  "reactions_kcal_mol": [
    {
      "product": "C=C/C=C/N.O=C=O",
      "reaction_energy": -22.8,
      "error": 0.6,
      "type": "loss of carbon dioxide"
    },
    {
      "product": "N=C/C=C\\CC(=O)O",
      "reaction_energy": -16.6,
      "error": 0.6,
      "type": "[1,3] hydrogen shift"
    },
    {
      "product": "N/C=C1/CCC(=O)O1",
      "reaction_energy": -23.6,
      "error": 0.6
    },
    {
      "product": "NC=C=CC=C(O)O",
      "reaction_energy": 21.3,
      "error": 0.6,
      "type": "[1,3] hydrogen shift"
    },
    {
      "product": "CC=C=CN.O=C=O",
      "reaction_energy": -5.7,
      "error": 0.6,
      "type": "loss of carbon dioxide"
    }
  ]
}


{
  "reactant": "C=C=CCOC(C)=O",
  "reactions_kcal_mol": [
    {
      "product": "C=CC(=C)OC(C)=O",
      "reaction_energy": -13.2,
      "error": 0.3,
      "type": "[3,3] sigmatropic shift"
    },
    {
      "product": "C=C=C=C.CC(=O)O",
      "reaction_energy": 22.3,
      "error": 0.3,
      "type": "loss of acetic acid"
    },
    {
      "product": "C#CCC(C)=O.C=O",
      "reaction_energy": 32.8,
      "error": 0.3,
      "type": "loss of formaldehyde"
    },
    {
      "product": "C#CC=C.CC(=O)O",
      "reaction_energy": 14.0,
      "error": 0.3,
      "type": "loss of acetic acid"
    },
    {
      "product": "C=C=CCOC(=C)O",
      "reaction_energy": 26.4,
      "error": 0.3,
      "type": "[1,3] hydrogen shift"
    }
  ]
}


{
  "reactant": "Nc1ccc(CC=C=CC=O)cc1",
  "reactions_kcal_mol": [
    {
      "product": "NC1=CC=C2CC=C3C=CO[C@@H]1[C@H]32",
      "reaction_energy": 3.8,
      "error": 0.9
    }
  ]
}


{
  "reactant": "CC=C=Cc1ccc(F)cc1",
  "reactions_kcal_mol": [
    {
      "product": "C=C/C=C\\c1ccc(F)cc1",
      "reaction_energy": -11.1,
      "error": 0.8,
      "type": "[1,3] hydrogen shift"
    },
    {
      "product": "C[C@@H]1C2=C[C@]23C=C[C@@]1(F)C=C3",
      "reaction_energy": 64.5,
      "error": 0.8
    }
  ]
}


{
  "reactant": "CC=C=CCN",
  "reactions_kcal_mol": [
    {
      "product": "C#CCC.C=N",
      "reaction_energy": 23.8,
      "error": 0.4
    },
    {
      "product": "C=CC#CC.N",
      "reaction_energy": 11.1,
      "error": 0.4,
      "type": "loss of ammonia"
    },
    {
      "product": "C[CH-]C#CC[NH3+]",
      "reaction_energy": 60.7,
      "error": 0.4,
      "type": "[1,3] hydrogen shift"
    },
    {
      "product": "C#CC(C)CN",
      "reaction_energy": 0.7,
      "error": 0.4,
      "type": "[1,3] shift of a group"
    },
    {
      "product": "CC1=CCCN1",
      "reaction_energy": -28.3,
      "error": 0.4
    },
    {
      "product": "C=C=CC.C=N",
      "reaction_energy": 23.1,
      "error": 0.4
    },
    {
      "product": "C.C#C/C=C/N",
      "reaction_energy": 14.2,
      "error": 0.4,
      "type": "loss of methane"
    }
  ]
}


{
  "reactant": "CC=C=Cc1ccco1",
  "reactions_kcal_mol": [
    {
      "product": "C=C/C=C\\c1ccco1",
      "reaction_energy": -12.8,
      "error": 0.4,
      "type": "[1,3] hydrogen shift"
    },
    {
      "product": "CC=C=C=C=C/C=C\\O",
      "reaction_energy": 38.4,
      "error": 0.4
    }
  ]
}


{
  "reactant": "OB(O)C=C=CCCl",
  "reactions_kcal_mol": [
    {
      "product": "C#CCCCl.O=BO",
      "reaction_energy": 31.6,
      "error": 0.6
    },
    {
      "product": "C=C/C(Cl)=C/B(O)O",
      "reaction_energy": -14.3,
      "error": 0.6,
      "type": "[1,3] shift of a group"
    },
    {
      "product": "C#CC=C.OB(O)Cl",
      "reaction_energy": 4.6,
      "error": 0.6
    },
    {
      "product": "C=C/C(Cl)=C\\B(O)O",
      "reaction_energy": -10.0,
      "error": 0.6,
      "type": "[1,3] shift of a group"
    },
    {
      "product": "C=CC#CB(O)O.Cl",
      "reaction_energy": 13.7,
      "error": 0.6,
      "type": "loss of hydrogen chloride"
    },
    {
      "product": "C=C=CCCl.O=BO",
      "reaction_energy": 31.6,
      "error": 0.6
    },
    {
      "product": "OB(O)/C=C/C=C/Cl",
      "reaction_energy": -9.6,
      "error": 0.6,
      "type": "[1,3] hydrogen shift"
    },
    {
      "product": "C#C/C=C/Cl.OBO",
      "reaction_energy": 39.1,
      "error": 0.6
    }
  ]
}


{
  "reactant": "C=C=CCc1ccc(N)cc1",
  "reactions_kcal_mol": [
    {
      "product": "C=C=CCC1=CCC(=N)C=C1",
      "reaction_energy": 26.4,
      "error": 0.8,
      "type": "[1,3] hydrogen shift"
    }
  ]
}


{
  "reactant": "NCC=C=CCc1ccco1",
  "reactions_kcal_mol": [
    {
      "product": "NC[C@@H]1C2=CC[C@]23C=C[C@H]1O3",
      "reaction_energy": 25.4,
      "error": 0.8
    },
    {
      "product": "NC/C=C1/[C@H]2C[C@]23C=C[C@H]1O3",
      "reaction_energy": 37.0,
      "error": 0.8
    },
    {
      "product": "NC/C=C\\C=C\\c1ccco1",
      "reaction_energy": -18.4,
      "error": 0.8,
      "type": "[1,3] hydrogen shift"
    },
    {
      "product": "C=C=CCc1ccco1.C=N",
      "reaction_energy": 23.2,
      "error": 0.8
    },
    {
      "product": "NCC=C=C/C=C1/CC=CO1",
      "reaction_energy": 12.5,
      "error": 0.8,
      "type": "[1,3] hydrogen shift"
    }
  ]
}


{
  "reactant": "CC=C=COc1ccccc1",
  "reactions_kcal_mol": [
    {
      "product": "C#C[C@@H](C)[C@@H]1C=CC=CC1=O",
      "reaction_energy": 7.0,
      "error": 0.5,
      "type": "[3,3] sigmatropic shift"
    },
    {
      "product": "C/C=C1/[C@H]2C=C[C@@]3(C=C2)O[C@@H]13",
      "reaction_energy": 61.0,
      "error": 0.5
    }
  ]
}


{
  "reactant": "SC=C=CCOc1ccccc1",
  "reactions_kcal_mol": [
    {
      "product": "S=C/C=C\\COc1ccccc1",
      "reaction_energy": -15.6,
      "error": 0.8,
      "type": "[1,3] hydrogen shift"
    },
    {
      "product": "S/C=C1/[C@@H]2C=C[C@H]3C(=C2)OC[C@@H]13",
      "reaction_energy": 22.9,
      "error": 0.8
    },
    {
      "product": "C=C=C=CS.Oc1ccccc1",
      "reaction_energy": 19.4,
      "error": 0.8
    }
  ]
}


{
  "reactant": "NC(=O)CC=C=Cc1ccc(N)cc1",
  "reactions_kcal_mol": [
    {
      "product": "N=C(O)CC=C=Cc1ccc(N)cc1",
      "reaction_energy": 11.2,
      "error": 1.0,
      "type": "[1,3] hydrogen shift"
    }
  ]
}